[1,2] hydrogen shift: 6 computed examples (gas phase, no zero-point energy; closed-shell steps only)

barrier, reaction energy in kJ/mol
- CCN(C)[C@H](Br)[C@H](Br)CN → CC[NH+](C)[C-](Br)C(Br)CN: 363 ± 3, 276 ± 3
- C/C(C=C=N)=N\O → C/C(C=C=N)=[NH+]\[O-]: 231 ± 2, 35 ± 2
- CC#Cn1ccc(=O)cc1 → C=C[C]n1ccc(=O)cc1: 302 ± 3, 117 ± 3
- C=NCC(C)(F)C(C)C → [CH]NCC(C)(F)C(C)C: 350 ± 3, 158 ± 3
- CC/C(=C/O)OCO → CCC([C]O)OCO: 292 ± 1, 183 ± 1
- C=C=C(CC)N/N=C/O → C=C=C(CC)[N-]/[NH+]=C/O: 278 ± 3, 101 ± 3